Partners for C=C(C)C(C)Br: lowest calculated barriers found (electronic energies, gas phase; reactants and products apart)

boron trifluoride: C[C@H](Br)[C@@](C)(F)CB(F)F, barrier 118 ± 3 kJ/mol, ΔE 59 ± 3 kJ/mol
2-methoxybutadiene: COC1=CCC[C@](C)([C@@H](C)Br)C1, barrier 107 ± 4 kJ/mol, ΔE -175 ± 4 kJ/mol
hydrogen fluoride: Br.C=C(C)C(C)F, barrier 157 ± 2 kJ/mol, ΔE 31 ± 2 kJ/mol
borane: BCC(Br)C(=C)C.[H][H], barrier 77 ± 2 kJ/mol, ΔE 10 ± 2 kJ/mol
phosphine: CC(Br)C(C)(C)P, barrier 179 ± 9 kJ/mol, ΔE -96 ± 2 kJ/mol
ozone: C[C@H](Br)[C@]1(C)COOO1, barrier 11 ± 3 kJ/mol, ΔE -238 ± 3 kJ/mol